Calculated start, saddle point and product (gas phase, electronic energies; ±2 kJ/mol)

CCCC(=O)C(=N)F → CCCC1(O)N=C1F

Start (Å)
C 1.320 -0.559 -1.070
C 0.314 -1.450 -0.355
C -1.011 -0.741 -0.039
C -0.777 0.395 0.919
O -0.632 0.232 2.108
C -0.670 1.819 0.397
N -0.443 2.845 1.072
F -0.842 1.920 -0.924
H 0.908 -0.164 -1.997
H 1.616 0.290 -0.451
H 2.223 -1.116 -1.309
H 0.089 -2.321 -0.970
H 0.737 -1.820 0.580
H -1.473 -0.382 -0.956
H -1.689 -1.433 0.458
H -0.345 2.559 2.046

Saddle point (Å), 212 kJ/mol above the start
C 1.437 -0.466 -0.962
C 0.414 -1.323 -0.232
C -0.972 -0.656 -0.143
C -0.938 0.560 0.702
O -0.810 0.353 1.982
C -0.813 1.911 0.217
N 0.067 2.598 0.737
F -1.579 2.171 -0.908
H 1.093 -0.225 -1.968
H 1.622 0.472 -0.440
H 2.384 -0.993 -1.047
H 0.280 -2.272 -0.751
H 0.757 -1.556 0.776
H -1.331 -0.386 -1.133
H -1.680 -1.344 0.320
H -0.607 1.233 2.360

Product (Å), 154 kJ/mol from the start
C 1.731 -0.600 -0.523
C 0.478 -1.350 -0.089
C -0.808 -0.576 -0.365
C -0.891 0.725 0.377
O -0.608 0.560 1.712
C -1.518 1.900 -0.115
N -0.297 2.040 -0.320
F -2.608 2.617 -0.272
H 1.691 -0.354 -1.584
H 1.841 0.332 0.026
H 2.621 -1.204 -0.349
H 0.416 -2.303 -0.617
H 0.533 -1.581 0.974
H -0.902 -0.359 -1.430
H -1.671 -1.181 -0.076
H -0.683 1.407 2.159

Changing bonds at start, saddle and product (Å; atoms numbered as listed): N7–H16 1.02, 2.22, 2.59; C4–N7 2.48, 2.27, 1.60; O5–H16 2.35, 0.98, 0.96


N=C(CO)CC1CCC1 → C=C1CCC1.N=CCO

Start (Å)
C -1.625 -0.187 0.334
C -0.299 -0.786 0.706
N -2.275 -0.638 -0.661
C -2.082 0.973 1.184
O -3.238 1.545 0.609
C 0.849 -0.037 0.044
C 0.977 -0.111 -1.494
C 2.509 -0.188 -1.315
C 2.271 -0.634 0.144
H -0.166 -0.777 1.792
H -0.289 -1.821 0.367
H -3.121 -0.084 -0.790
H -1.269 1.702 1.260
H -2.283 0.594 2.192
H -3.573 2.219 1.201
H 0.866 1.007 0.366
H 0.563 -1.049 -1.864
H 0.568 0.708 -2.082
H 3.064 -0.860 -1.965
H 2.964 0.800 -1.356
H 2.935 -0.249 0.915
H 2.224 -1.720 0.222

Saddle point (Å), 345 kJ/mol above the start
C -1.342 0.105 0.232
C -0.478 -1.105 0.593
N -2.262 -0.103 -0.762
C -1.737 0.914 1.460
O -2.269 2.148 1.016
C 0.717 -0.651 -0.151
C 0.961 -0.688 -1.629
C 2.342 -0.035 -1.351
C 2.161 -0.361 0.159
H -0.297 -1.194 1.665
H -0.928 -2.025 0.216
H -2.684 0.804 -0.968
H -0.851 1.069 2.082
H -2.477 0.342 2.026
H -2.703 2.579 1.753
H -0.480 0.775 -0.226
H 1.046 -1.712 -2.006
H 0.234 -0.164 -2.259
H 3.203 -0.481 -1.842
H 2.331 1.036 -1.538
H 2.382 0.422 0.884
H 2.704 -1.264 0.455

Product (Å), 117 kJ/mol from the start
C -1.344 1.620 -0.365
C 0.287 -1.469 1.500
N -1.533 1.160 -1.535
C -2.261 1.254 0.757
O -2.459 2.423 1.539
C 0.989 -1.282 0.389
C 0.709 -1.508 -1.083
C 1.819 -0.466 -1.388
C 2.300 -0.583 0.083
H 0.667 -1.154 2.463
H -0.682 -1.948 1.473
H -0.802 1.484 -2.165
H -1.781 0.466 1.345
H -3.194 0.871 0.341
H -2.928 2.178 2.336
H -0.519 2.282 -0.094
H 0.999 -2.510 -1.400
H -0.297 -1.293 -1.435
H 2.535 -0.719 -2.165
H 1.401 0.518 -1.593
H 2.512 0.338 0.624
H 3.152 -1.255 0.182

Changing bonds at start, saddle and product (Å; atoms numbered as listed): C1–C2 1.50, 1.53, 3.96; C6–H16 1.09, 1.86, 3.90; C1–H16 2.76, 1.19, 1.09